Lowest calculated barriers found (electronic energies, gas phase; reactants and products apart; machine-learned potential)

Reactant: CN[Si@@]1(C)S[C@H](O)SC1=O
Product: CN[Si@]1(C)S[C@@H](O)S1.[C-]#[O+]
Reaction energy: -7 ± 1 kcal/mol
Barrier: 21 ± 1 kcal/mol

Reactant: CN[Si@@]1(C)S[C@H](O)SC1=O
Product: CN[Si](C)(SC=O)C(O)=S
Reaction energy: 1 ± 1 kcal/mol
Barrier: 37 ± 1 kcal/mol

Reactant: CN[Si@@]1(C)S[C@H](O)SC1=O
Product: CN[Si](C)(SC=S)C(=O)O
Reaction energy: 0 ± 1 kcal/mol
Barrier: 39 ± 1 kcal/mol

Reactant: CN[Si@@]1(C)S[C@H](O)SC1=O
Product: CN[Si]1(C)OC1=S.OC=S
Reaction energy: 39 ± 1 kcal/mol
Barrier: 41 ± 1 kcal/mol

Reactant: CN[Si@@]1(C)S[C@H](O)SC1=O
Product: CN[Si](C)(SC=O)C(=O)S
Reaction energy: 1 ± 1 kcal/mol
Barrier: 43 ± 1 kcal/mol

Reactant: CN[Si@@]1(C)S[C@H](O)SC1=O
Product: CN[Si@@]1(C)S[C@@H]2O[C@@]1(O)S2
Reaction energy: 23 ± 1 kcal/mol
Barrier: 71 ± 1 kcal/mol

Reactant: C=C1[C@H]2O[C@@H]12.O=NC1=NOC1
Product: C1ON2C[C@]3(ON=C12)[C@@H]1O[C@@H]13
Reaction energy: -46 ± 2 kcal/mol
Barrier: 19 ± 2 kcal/mol

Reactant: C=CCC#CO.[SiH3][C@@H]1C[C@H]1S
Product: C=CC[C@H]([C]O)S[C@@H]1C[C@H]1[SiH3]
Reaction energy: -4 ± 1 kcal/mol
Barrier: 36 ± 2 kcal/mol

Reactant: C=CCC#CO.[SiH3][C@@H]1C[C@H]1S
Product: C=CC/C(=C/O)S[C@@H]1C[C@H]1[SiH3]
Reaction energy: -50 ± 1 kcal/mol
Barrier: 45 ± 2 kcal/mol

Reactant: CNCN(C=N)C(N)O
Product: CNC/N=C/N.NC=O
Reaction energy: 1 ± 1 kcal/mol
Barrier: 18 ± 1 kcal/mol

Reactant: CNCN(C=N)C(N)O
Product: C=NC.N/C=N/C(N)O
Reaction energy: 18 ± 1 kcal/mol
Barrier: 36 ± 1 kcal/mol

Reactant: CNCN(C=N)C(N)O
Product: CNCN(C=N)C=N.O
Reaction energy: 10 ± 1 kcal/mol
Barrier: 51 ± 1 kcal/mol